Calculated reaction path (gas phase, electronic energies; ±1.3 kcal/mol)

C=C(C)C1(C)CNN1 → C=C(C)C(C)=N.C=N (retro-[2+2] cycloaddition)

20
reactant, positions in Å
C 0.922 1.709 -0.951
C 0.468 0.456 -0.876
C 0.587 -0.501 -2.028
C -0.202 -0.084 0.354
C -1.679 -0.353 0.121
C 0.060 0.587 1.710
N 0.465 -0.735 2.261
N 0.439 -1.335 0.903
H 1.389 2.075 -1.855
H 0.838 2.400 -0.125
H 1.075 -1.427 -1.719
H 1.161 -0.060 -2.841
H -0.395 -0.777 -2.414
H -1.821 -1.071 -0.684
H -2.123 -0.773 1.025
H -2.199 0.571 -0.130
H -0.798 1.055 2.193
H 0.908 1.270 1.718
H -0.323 -1.156 2.743
H 1.417 -1.345 0.622

20
transition state, 54.8 kcal/mol above the reactant
C 0.954 1.590 -1.382
C 0.445 0.371 -1.188
C 0.500 -0.705 -2.239
C -0.204 0.034 0.107
C -1.670 -0.263 0.063
C 0.129 0.602 2.627
N 0.186 -0.750 2.257
N 0.591 -0.831 0.917
H 1.420 1.858 -2.321
H 0.894 2.344 -0.609
H 1.000 -1.594 -1.850
H 1.031 -0.360 -3.124
H -0.505 -1.008 -2.535
H -1.877 -1.182 -0.500
H -2.096 -0.376 1.059
H -2.190 0.555 -0.433
H -0.280 0.812 3.609
H 0.987 1.183 2.316
H -0.688 -1.240 2.371
H 1.561 -0.539 0.882

20
product, -17.7 kcal/mol relative to the reactant
C 1.524 1.360 -0.971
C 0.678 0.391 -1.335
C 0.294 0.143 -2.765
C 0.042 -0.461 -0.289
C -1.432 -0.710 -0.410
C -0.387 0.345 3.571
N -0.994 -0.755 3.379
N 0.681 -0.973 0.692
H 1.990 1.998 -1.710
H 1.750 1.544 0.069
H 0.432 -0.905 -3.032
H 0.899 0.751 -3.434
H -0.755 0.388 -2.934
H -1.783 -1.284 0.443
H -1.977 0.234 -0.462
H -1.645 -1.261 -1.327
H 0.463 0.672 2.963
H -0.716 1.005 4.371
H -0.551 -1.233 2.589
H 1.673 -0.750 0.617

Changing bonds at start, saddle and product (Å; atoms numbered as listed): C4-C6 1.54, 2.60, 3.97; N7-N8 1.48, 1.40, 3.17